Easiest reactions found, calculated (gas phase, no zero-point energy; reactants and products apart; closed-shell steps only)

reactant: C[C@@]12OC=CCP1CO[C@@H]2S
product: C=CC=O.CC1=PCOC1S
barrier: 37.9 ± 0.8 kcal/mol
reaction energy: +22.8 ± 0.8 kcal/mol

reactant: C[C@@]12OC=CCP1CO[C@@H]2S
product: CC1(C=S)OC=CCP1CO
barrier: 39.6 ± 0.8 kcal/mol
reaction energy: +9.7 ± 0.8 kcal/mol

reactant: C[C@@]12OC=CCP1CO[C@@H]2S
product: C[C@@]12OC[C@H]3CP1CO[C@@H]2S3
barrier: 60.6 ± 2.1 kcal/mol
reaction energy: -16.1 ± 0.8 kcal/mol

reactant: C[C@@]12OC=CCP1CO[C@@H]2S
product: C=C1C(S)OCP1C/C=C\O
barrier: 67.0 ± 0.8 kcal/mol
reaction energy: +5.6 ± 0.8 kcal/mol

reactant: C[C@@]12OC=CCP1CO[C@@H]2S
product: CC1=P(=C/C=C\O)COC1S
barrier: 68.4 ± 0.8 kcal/mol
reaction energy: +44.6 ± 0.8 kcal/mol

reactant: C[C@@]12OC=CCP1CO[C@@H]2S
product: C[C@@]12O[C@H]3CCP1[C@H]3O[C@@H]2S
barrier: 98.1 ± 0.8 kcal/mol
reaction energy: -13.3 ± 0.8 kcal/mol

---

reactant: C=C(Cl)C(N)(CF)C(=C)CC
product: C/C=C1/C[C@@](C)(Cl)[C@]1(N)CF
barrier: 64.5 ± 2.1 kcal/mol
reaction energy: -4.2 ± 0.8 kcal/mol

reactant: C=C(Cl)C(N)(CF)C(=C)CC
product: C/C=C1/CC[C@@H](Cl)[C@@]1(N)CF
barrier: 72.0 ± 2.1 kcal/mol
reaction energy: -19.3 ± 0.8 kcal/mol

reactant: C=C(Cl)C(N)(CF)C(=C)CC
product: C=C(Cl)[C@@]1(CF)N[C@@]1(C)CC
barrier: 74.8 ± 0.8 kcal/mol
reaction energy: +4.6 ± 0.8 kcal/mol

reactant: C=C(Cl)C(N)(CF)C(=C)CC
product: C=C(CC)[C@@]1(CF)N[C@]1(C)Cl
barrier: 76.5 ± 0.8 kcal/mol
reaction energy: +4.5 ± 0.8 kcal/mol

reactant: C=C(Cl)C(N)(CF)C(=C)CC
product: C=C(Cl)C(=N)CF.C=CCC
barrier: 102.9 ± 0.8 kcal/mol
reaction energy: +17.4 ± 0.8 kcal/mol

---

reactant: COOC.N=NC(=S)C=O
product: COOC[NH2+]/N=C(\[S-])C=O
barrier: 34.1 ± 2.1 kcal/mol
reaction energy: -28.7 ± 0.7 kcal/mol

---

reactant: CC(C)C1C=CC=CC1=O
product: C=CC.Oc1ccccc1
barrier: 39.4 ± 0.4 kcal/mol
reaction energy: +6.5 ± 0.4 kcal/mol

reactant: CC(C)C1C=CC=CC1=O
product: CC(C)C1=CC=CCC1=O
barrier: 41.4 ± 0.5 kcal/mol
reaction energy: -2.2 ± 0.4 kcal/mol

reactant: CC(C)C1C=CC=CC1=O
product: CC(C)/C=C\C=C/C=C=O
barrier: 47.4 ± 0.4 kcal/mol
reaction energy: +25.5 ± 0.4 kcal/mol

reactant: CC(C)C1C=CC=CC1=O
product: C[C@@H]1C[C@@H]2C=C[C@H]1C(=O)C2
barrier: 67.0 ± 2.0 kcal/mol
reaction energy: -7.6 ± 0.4 kcal/mol

---

reactant: CCC1(F)CN(N)CNS1
product: C/C=C1/CN(N)CNS1.F
barrier: 50.0 ± 0.7 kcal/mol
reaction energy: +12.3 ± 0.7 kcal/mol

reactant: CCC1(F)CN(N)CNS1
product: CCC1=CN(N)CNS1.F
barrier: 54.6 ± 0.7 kcal/mol
reaction energy: +12.0 ± 0.7 kcal/mol

reactant: CCC1(F)CN(N)CNS1
product: CCC1(F)C=NCNS1.N
barrier: 66.6 ± 0.7 kcal/mol
reaction energy: -7.8 ± 0.7 kcal/mol

reactant: CCC1(F)CN(N)CNS1
product: CCC(F)(S)CN(N)C=N
barrier: 75.2 ± 2.1 kcal/mol
reaction energy: -1.3 ± 0.7 kcal/mol

---

reactant: C/C=C(\C=O)SCO
product: C=C/C(=C\O)SCO
barrier: 32.0 ± 0.6 kcal/mol
reaction energy: +6.5 ± 0.6 kcal/mol

reactant: C/C=C(\C=O)SCO
product: C=O.CCC(=S)C=O
barrier: 39.2 ± 0.6 kcal/mol
reaction energy: +17.1 ± 0.6 kcal/mol

reactant: C/C=C(\C=O)SCO
product: CC1OCS/C1=C/O
barrier: 44.5 ± 0.6 kcal/mol
reaction energy: -1.5 ± 0.6 kcal/mol

reactant: C/C=C(\C=O)SCO
product: C/C=C(/S)C=O.C=O
barrier: 50.1 ± 0.6 kcal/mol
reaction energy: +16.8 ± 0.6 kcal/mol

reactant: C/C=C(\C=O)SCO
product: CC1OC=C1SCO
barrier: 50.6 ± 0.6 kcal/mol
reaction energy: +22.2 ± 0.6 kcal/mol

reactant: C/C=C(\C=O)SCO
product: C[C@@H]1OCS[C@H]1C=O
barrier: 58.7 ± 0.6 kcal/mol
reaction energy: -10.4 ± 0.6 kcal/mol